Calculated reactions, lowest barriers found (gas phase, no zero-point energy; closed-shell steps only)

reaction, barrier, reaction energy (kJ/mol)
CC(=O)C[C@@H]1C[C@@H]1S(C)(=O)=O -> CC(=O)/C=C/CC=S(C)(=O)O | 239 ± 3 | +176 ± 3
CC(=O)C[C@@H]1C[C@@H]1S(C)(=O)=O -> C=S(=O)(O)C1CC1CC(C)=O | 276 ± 3 | +203 ± 3
CC(=O)C[C@@H]1C[C@@H]1S(C)(=O)=O -> CC(=O)CC1CC1=S(C)(=O)O | 291 ± 3 | +224 ± 3
CC(=O)C[C@@H]1C[C@@H]1S(C)(=O)=O -> CC(=O)CC1CC=S(C)(=O)O1 | 292 ± 9 | +144 ± 3
CC(=O)C[C@@H]1C[C@@H]1S(C)(=O)=O -> CC(=O)CC/C=C\S(C)(=O)=O | 301 ± 3 | -6 ± 3
CC(=O)C[C@@H]1C[C@@H]1S(C)(=O)=O -> CC(=O)CC1C=S(C)(=O)OC1 | 309 ± 9 | +150 ± 3